Loss of acetone, calculated (gas phase, electronic energies; products apart; closed-shell steps only)

(barrier, reaction energy; kcal/mol)
C=C(OC(C)(C)O)C(C)S | CC(=O)C(C)S.CC(C)=O | 27.6 ± 0.7 | -4.8 ± 0.7
C=CC(O)OC(=C)C | C=CC=O.CC(C)=O | 30.2 ± 0.3 | -3.7 ± 0.3
C=C(OC(C)(C)O)C(C)S | C=C(O)C(C)S.CC(C)=O | 43.0 ± 0.7 | +6.4 ± 0.7
CSC(=S)C(O)(P)OC(C)C | CC(C)=O.CS/C(S)=C(\O)P | 46.9 ± 0.8 | +15.2 ± 0.8
CNCC(C)(F)C(C)(C)O | CC(C)=O.CNCC(C)F | 93.8 ± 0.7 | +13.9 ± 0.7